Computed activation energies (gas phase, electronic energies; relative to separate molecules; closed-shell steps only)

product, barrier (kcal/mol)

Start: CCC/C=C\C(O)O
CCC/C=C\C=O.O	45.6 ± 0.3
CC/C=C\C=C\O.O	68.2 ± 0.3
CCCC[C@H]1O[C@@H]1O	71.8 ± 0.3
C=CCCC.O=CO	76.0 ± 0.3
CCCC=C=CO.O	81.5 ± 0.4
Start: C=CC(OC(=O)CC(F)F)S(C)=O
C/C=C/OC(=O)CC(F)F.C=S=O	38.1 ± 0.9
C=C[C-](OC(=O)CC(F)F)[S+](C)O	49.5 ± 0.9
C=C[C-]1OC(O)(CC(F)F)O[S+]1C	57.5 ± 0.9
Start: O=C1C=PC1.OC1=CN1
C=PCC(=O)C1N=C1O	26.1 ± 0.8
Start: C1#[N+][CH-]CN1.CN(O)C1CN1
C[N+]([O-])(C1CN[C]N1)C1CN1	-0.2 ± 0.8
Start: C=CC(OC(=O)CCC(=O)O)c1ccc(C#N)cc1
C=C/C(OC(=O)CCC(=O)O)=C1/C=CC(C#N)=CC1	91.7 ± 1.4
Start: C=CC(C)OC(=O)C[N+](=O)[O-]
C/C=C/COC(=O)C[N+](=O)[O-]	38.5 ± 0.8
C[C@H]1OC(=O)CN2OC[C@@H]1O2	41.7 ± 0.8
C=CC(C)OC(=O)/C=[N+](/[O-])O	60.2 ± 0.8
C=CC(C)OC(=O)/C=[N+](\[O-])O	60.8 ± 0.8
C=CC(C)OC(=O)O[N+](=C)[O-]	64.2 ± 0.8
C=CC(C)OC(=O)CON=O	68.6 ± 0.8
Start: CC1(C)CCC(C)(C)C1
C=C(C)CCC(C)(C)C	108.3 ± 0.4
C=C(C)CC(C)(C)CC	109.2 ± 0.4
Start: C=C/C=C/Cl
ClC1C=CC1	41.3 ± 0.5
C#CC=C.Cl	77.9 ± 0.4
Start: C=CCOC(=O)CCCO
C=CCOC1(O)CCCO1	44.6 ± 0.4
C=CCO.O=C1CCCO1	47.3 ± 0.4
CC1CO/C(=C/CCO)O1	61.6 ± 0.5
C=C=C.O=C(O)CCCO	67.0 ± 0.4
C=CCOC(=O)CC=C.O	74.1 ± 0.4
C=CCOC(=C)O.C=CO	76.0 ± 0.4
C=CCO.O=C=CCCO	80.9 ± 0.4
C=CCOC(=O)CC.C=O	95.3 ± 0.4
C=CCOCCCC(=O)O	98.0 ± 0.4
Start: C=C(S)C1(C)[BH2-][S+]1C
C=[S+][BH2-]/C(C)=C(/C)S	45.4 ± 0.6
CC(=S)C1(C)[BH2-][S+]1C	55.7 ± 0.6
Start: C=C(/C=C/C(C)(C)C)C(C)=O
CC(=O)C1=CC(C(C)(C)C)C1	42.1 ± 0.4
C=C(O)C(=C)/C=C/C(C)(C)C	67.5 ± 0.5
Start: C/C=C1\O[C@]1(C)[C@H](C)Cl
C[C@H](Cl)[C@@]1(C)C(=O)[C@H]1C	28.1 ± 2.1
C/C=C(O)/C(C)=C(\C)Cl	51.0 ± 0.6
C=C(/C(O)=C/C)C(C)Cl	51.5 ± 0.6